Calculated relative energies of isomers, kcal/mol (electronic energies, gas phase; best shapes found; ±0.6 kcal/mol)

| isomer | energy |
|---|---|
| N/C=N/C(=C/N)C(/O)=N\O | 0.0 |
| N=CN/C(CN)=C(\O)N=O | 9.5 |
| N/C=N/C(CN)=C(\O)N=O | 11.6 |

| isomer | energy |
|---|---|
| CC[C@H](Cl)[C@](C)(F)Cl | 0.0 |
| CC[C@](F)(Cl)[C@H](C)Cl | 1.9 |
| CCC(C)C(F)(Cl)Cl | 5.5 |